Easiest reactions found, calculated (electronic energies, gas phase; reactants and products apart; ±3 kJ/mol)

reaction, barrier, reaction energy (kJ/mol)
C=NCCS.CN(C)CC=O -> CN(C)CC(O)C/N=C/CS | 138 | -92
C=NCCS.CN(C)CC=O -> CN(C)CCOC/N=C/CS | 181 | -38
Cn1[nH]c(=O)onco1 -> C/N=[NH+]/C(=O)O/N=C\[O-] | 44 | 22
Cn1[nH]c(=O)onco1 -> CN=N.O=c1ocno1 | 75 | -123
Cn1[nH]c(=O)onco1 -> C/N=[NH+]\C(=O)O/N=C\[O-] | 84 | 3
Cn1[nH]c(=O)onco1 -> Cn1nc(O)onco1 | 198 | 41